Isomers by computed energy, eV (gas phase, no zero-point energy; best shapes found; machine-learned potential)

COC1(C(=O)O)CC1 < COC1=C(O)OCC1 < COC(=C=O)CCO
0.00, 0.71 ± 0.01, 1.26 ± 0.02

---

CC(=O)COC(=N)CCCl < N=C(CCCl)O/C=C/CO < C=COCOC(=N)CCCl < N=C(CCCl)OCC1CO1 < N/C(=C\CCl)OCC1CO1
0.00, 0.76 ± 0.03, 0.83 ± 0.03, 1.14 ± 0.03, 1.51 ± 0.03

---

C=CCNC(=O)COC < COCC1=NC(C)CO1 < C=CCOC(=N)COC
0.00, 0.11 ± 0.03, 0.76 ± 0.03

---

O=C(O)CC[NH2+][B-](F)(F)F < OC(O)=CC[NH2+][B-](F)(F)F < OC1(O)CC1[NH2+][B-](F)(F)F
0.00, 1.02 ± 0.03, 1.77 ± 0.03